Loss of isocyanic acid, calculated reaction energy (electronic energies, gas phase; products apart; closed-shell steps only; ±0.6 kcal/mol)

reaction energy in kcal/mol
- CC(N)C(=C=S)OC#N → CC(N)=C=C=S.N=C=O: -26.0
- CN(OC(=O)S)C(=N)O → CNOC(=O)S.N=C=O: 2.1
- C/C(N)=C\P(N)C(=N)O → CC(N)/C=P/N.N=C=O: 13.1
- C=CC/C(=N/O)C(N)=O → C=CC/C=N/O.N=C=O: 16.9